Lowest calculated barriers found (electronic energies, gas phase; relative to separate molecules; products apart, ions in contact; closed-shell steps only; from a machine-learned potential)

N=C1COC(Br)C1
→ Br.N=C1C=COC1: ΔE 14.9 ± 0.5 kcal/mol; Ea = 38.2 ± 0.5 kcal/mol  (loss of hydrogen bromide)
→ N=C1COCC1Br: ΔE 6.3 ± 0.5 kcal/mol; Ea = 65.7 ± 0.5 kcal/mol
→ N=C(CBr)CC=O: ΔE 1.6 ± 0.5 kcal/mol; Ea = 67.0 ± 0.5 kcal/mol
→ NC1=CC(Br)OC1: ΔE -0.1 ± 0.5 kcal/mol; Ea = 74.5 ± 0.5 kcal/mol  ([1,3] hydrogen shift)
→ N=C1C=C[OH+]C1.[Br-]: ΔE 66.8 ± 0.5 kcal/mol; Ea = 80.2 ± 0.5 kcal/mol  (loss of bromide)
→ N=C(/C=C/Br)CO: ΔE 10.2 ± 0.5 kcal/mol; Ea = 82.3 ± 0.5 kcal/mol
→ COC(Br)CC#N: ΔE 1.0 ± 0.5 kcal/mol; Ea = 98.8 ± 0.5 kcal/mol
→ CC(Br)OCC#N: ΔE 1.3 ± 0.5 kcal/mol; Ea = 99.6 ± 0.6 kcal/mol


NC1(N)C=CCC1N=O
→ N=C(N)/C=C\C/C=N/O: ΔE -12.9 ± 0.6 kcal/mol; Ea = 17.9 ± 0.7 kcal/mol
→ NC1(N)[C@H]2C=C[C@@H]1NO2: ΔE -2.2 ± 0.6 kcal/mol; Ea = 38.6 ± 0.6 kcal/mol
→ N.N=C1C=CCC1N=O: ΔE 8.3 ± 0.6 kcal/mol; Ea = 60.5 ± 0.7 kcal/mol  (loss of ammonia)
→ N[C@]12N[C@H]1CC[C@H]2N=O: ΔE 10.0 ± 0.6 kcal/mol; Ea = 82.1 ± 0.6 kcal/mol


CSN1CNNC1C
→ CC1=NCNN1.CS: ΔE -2.0 ± 0.6 kcal/mol; Ea = 62.8 ± 2.1 kcal/mol  (loss of methanethiol)
→ C/C=N\NCNSC: ΔE 3.4 ± 0.6 kcal/mol; Ea = 68.4 ± 0.6 kcal/mol
→ C=NNC(C)NSC: ΔE 4.6 ± 0.6 kcal/mol; Ea = 68.4 ± 0.6 kcal/mol
→ CC1N=CNN1.CS: ΔE 0.2 ± 0.6 kcal/mol; Ea = 81.4 ± 0.6 kcal/mol  (loss of methanethiol)


C/C=N/NC(Br)(CCO)PC
→ C/C=N/[NH+]=C(\CCO)PC.[Br-]: ΔE 1.3 ± 0.8 kcal/mol; Ea = 13.4 ± 0.8 kcal/mol  (dissociation)
→ CCN=N.CP/C(Br)=C/CO: ΔE 28.1 ± 0.8 kcal/mol; Ea = 65.5 ± 0.8 kcal/mol
→ C/C=N/NC(C)(Br)PC.C=O: ΔE 17.6 ± 0.8 kcal/mol; Ea = 94.7 ± 0.8 kcal/mol  (loss of formaldehyde)
→ C/C=N/N=C(\Br)PC.CCO: ΔE 16.4 ± 0.8 kcal/mol; Ea = 103.0 ± 0.8 kcal/mol  (loss of ethanol)
→ C/C=N/N=C(/Br)PC.CCO: ΔE 17.5 ± 0.8 kcal/mol; Ea = 106.8 ± 0.8 kcal/mol  (loss of ethanol)


CCCC[C@]1(C)C[C@@H](S)ON1
→ CCCCC(C)(CC=S)NO: ΔE 10.9 ± 0.8 kcal/mol; Ea = 36.2 ± 0.8 kcal/mol
→ CCCCC(C)(C)NOC=S: ΔE 4.1 ± 0.8 kcal/mol; Ea = 75.8 ± 0.8 kcal/mol


O=C=CC/C=C(\F)C#CF
→ O=C1[C@@H]2C[C@H]1[C@]2(F)C#CF: ΔE 20.3 ± 0.7 kcal/mol; Ea = 49.6 ± 0.7 kcal/mol
→ O=C1C(F)=C=C(F)[C@H]2C[C@@H]12: ΔE -12.4 ± 0.7 kcal/mol; Ea = 53.7 ± 0.7 kcal/mol
→ C#COC(F)(C#CF)C=C: ΔE 41.5 ± 0.7 kcal/mol; Ea = 59.9 ± 0.7 kcal/mol  ([3,3] sigmatropic shift)
→ C=CC(F)=C=C(F)C=C=O: ΔE -18.3 ± 0.7 kcal/mol; Ea = 65.5 ± 0.8 kcal/mol  ([1,5] shift of a group)


CO[C@](C)(O)[C@@H]1CO1
→ CC(=O)C1CO1.CO: ΔE 13.1 ± 0.3 kcal/mol; Ea = 47.2 ± 0.3 kcal/mol  (loss of methanol)
→ COC(C)(O)CC=O: ΔE -20.4 ± 0.3 kcal/mol; Ea = 65.5 ± 2.0 kcal/mol
→ COC(C)(O)C(C)=O: ΔE -26.9 ± 0.3 kcal/mol; Ea = 67.0 ± 2.0 kcal/mol


C[C@H]1S[C@H](C)C1CCl
→ C=C[C@H](CCl)[C@@H](C)S: ΔE 6.0 ± 0.6 kcal/mol; Ea = 59.0 ± 2.1 kcal/mol
→ C=C[C@@H](CCl)[C@@H](C)S: ΔE 8.3 ± 0.6 kcal/mol; Ea = 61.8 ± 2.1 kcal/mol
→ C=C1[C@@H](C)S[C@@H]1C.Cl: ΔE 18.9 ± 0.6 kcal/mol; Ea = 61.9 ± 0.6 kcal/mol  (loss of hydrogen chloride)
→ C[C@H]1S[C@H](C)C[C@H]1Cl: ΔE -15.2 ± 0.6 kcal/mol; Ea = 66.7 ± 0.6 kcal/mol
→ C/C=C(\CCl)C(C)S: ΔE 4.2 ± 0.6 kcal/mol; Ea = 86.7 ± 0.6 kcal/mol


COCC#CC(C)CO
→ C=O.CC=C=CCOC: ΔE 20.4 ± 0.4 kcal/mol; Ea = 47.9 ± 0.4 kcal/mol  (loss of formaldehyde)
→ C=C=CC(C)CO.C=O: ΔE 10.7 ± 0.4 kcal/mol; Ea = 50.1 ± 0.4 kcal/mol  (loss of formaldehyde)
→ C=C(C)C#CCOC.O: ΔE 9.8 ± 0.4 kcal/mol; Ea = 71.5 ± 0.4 kcal/mol  (loss of water)
→ CC=C=C(CO)COC: ΔE -0.8 ± 0.4 kcal/mol; Ea = 74.8 ± 0.4 kcal/mol  ([1,3] shift of a group)
→ C=O.CCC#CCOC: ΔE 20.7 ± 0.4 kcal/mol; Ea = 96.8 ± 0.4 kcal/mol  (loss of formaldehyde)
→ COCC#CC(C)(C)O: ΔE -2.0 ± 0.4 kcal/mol; Ea = 99.8 ± 0.4 kcal/mol


C=CCC(C)Cl.O=c1cc(O)so1
→ C[C@H](Cl)C[C@@H](C)[C@H]1C(=O)OSC1=O: ΔE -34.6 ± 0.9 kcal/mol; Ea = 21.1 ± 0.9 kcal/mol  (addition)
→ C[C@@H](C[C@H](C)Cl)[C@H]1C(=O)OSC1=O: ΔE -35.8 ± 0.9 kcal/mol; Ea = 21.8 ± 0.9 kcal/mol  (addition)
→ CC(Cl)CCCOc1cc(=O)os1: ΔE -18.2 ± 0.9 kcal/mol; Ea = 48.9 ± 0.9 kcal/mol  (addition)


C=C=COC1=CCC=CC1
→ C#CCC1CC=CCC1=O: ΔE -22.4 ± 0.4 kcal/mol; Ea = 29.1 ± 0.4 kcal/mol  ([3,3] sigmatropic shift)


COSC(C)(C)N
→ COC(C)(N)SC: ΔE -8.5 ± 0.5 kcal/mol; Ea = 58.7 ± 0.5 kcal/mol
→ C=C(C)SOC.N: ΔE 17.2 ± 0.5 kcal/mol; Ea = 70.3 ± 0.5 kcal/mol  (loss of ammonia)
→ CC(C)=S.CON: ΔE 43.1 ± 0.5 kcal/mol; Ea = 92.4 ± 2.1 kcal/mol